[R]CC(N)(O)C=C (loss of ammonia): calculated barriers against R (gas phase, no zero-point energy; lowest routes found)

R = 4-pyridyl: C=CC(N)(O)Cc1ccncc1 → C=CC(=O)Cc1ccncc1.N

barrier, kJ/mol
C=CC(N)(O)CC(C)C → C=CC(=O)CC(C)C.N: 171 ± 3
C=CC(N)(O)CC=O → C=CC(=O)CC=O.N: 163 ± 2
C=CC(C)(N)O → C=CC(C)=O.N: 169 ± 2
C=CC(N)(O)Cc1ccc(N)cc1 → C=CC(=O)Cc1ccc(N)cc1.N: 182 ± 4
C=CC(N)(O)CCCl → C=CC(=O)CCCl.N: 160 ± 2
C=CC(N)(O)Cc1ccncc1 → C=CC(=O)Cc1ccncc1.N: 172 ± 4